Computed reactant, transition state and product (gas phase, no zero-point energy; ±2 kJ/mol)

O=CC#C/C(Cl)=C\O → O=CC=C=C(Cl)C=O ([1,5] hydrogen shift)

11
reactant, positions in Å
O -0.3 0.8 -3.2
C 0.6 0.8 -2.5
C 0.6 0.5 -1.1
C 0.5 0.1 0.1
C 0.4 -0.3 1.4
Cl 1.8 -0.2 2.4
C -0.8 -0.7 1.9
O -1.9 -0.8 1.1
H 1.6 1.2 -2.9
H -0.9 -1.0 2.9
H -1.7 -0.5 0.2

11
transition state, 160 kJ/mol above the reactant
O -1.0 0.3 -2.9
C 0.0 0.5 -2.3
C 0.1 0.6 -0.8
C 0.9 0.3 0.1
C 0.8 -0.3 1.3
Cl 1.9 -0.2 2.6
C -0.6 -0.7 1.6
O -1.5 -0.5 0.8
H 1.0 0.7 -2.8
H -0.8 -1.0 2.6
H -1.0 0.4 -0.1

11
product, -26 kJ/mol relative to the reactant
O -0.1 1.2 -3.2
C 0.2 0.6 -2.2
C -0.3 1.1 -0.9
C 0.1 0.5 0.2
C 0.4 -0.3 1.3
Cl 1.8 0.0 2.2
C -0.5 -1.4 1.8
O -1.5 -1.7 1.2
H 0.8 -0.3 -2.2
H -0.1 -1.9 2.7
H -0.9 2.0 -0.8

Bond lengths, start to saddle to product (Å; atoms in order): O8–H11 0.97, 1.38, 4.29; C3–H11 2.80, 1.28, 1.08